Computed reactions, easiest found (electronic energies, gas phase; products apart; closed-shell steps only; from a machine-learned potential)

CSC[SiH](C)C

| product | barrier (kJ/mol) | reaction energy (kJ/mol) | kind |
|---|---|---|---|
| C=S.C[SiH](C)C | 313 ± 9 | +102 ± 2 |  |
| C=[Si](C)C.CS | 323 ± 9 | +176 ± 2 | loss of methanethiol |
| CC[SiH](C)SC | 323 ± 2 | -55 ± 2 |  |
| C.C[Si]1(C)CS1 | 331 ± 2 | -10 ± 2 | loss of methane |
| CSC=[Si](C)C.[H][H] | 347 ± 2 | +222 ± 2 | loss of hydrogen |
| C=[Si](C)CSC.[H][H] | 374 ± 2 | +243 ± 2 | loss of hydrogen |